Lowest calculated barriers found (gas phase, no zero-point energy; relative to separate molecules; products in contact; from a machine-learned potential)

reaction, reaction energy, barrier (kJ/mol)
C=CO.CS(=O)(=O)CC(=O)O>>CS(=O)(=O)CC(O)(O)CC=O  -46 ± 3  124 ± 3
C=CO.CS(=O)(=O)CC(=O)O>>CS(=O)(=CC(=O)O)OCCO  88 ± 3  252 ± 4
C#[N+][O-].CC(=O)O>>CC(=O)O/C=N\O  -98 ± 2  43 ± 2
C#[N+][O-].CC(=O)O>>CC1(O)OC=NO1  -104 ± 2  94 ± 2
C#[N+][O-].CC(=O)O>>CC(=O)O/N=C\O  -119 ± 2  172 ± 2
C#[N+][O-].CC(=O)O>>C=C([O-])O.C=[N+]=O  173 ± 9  210 ± 9